Calculated reaction energies (gas phase, no zero-point energy; reactants and products apart; ±0.7 kcal/mol)

reaction, reaction energy (kcal/mol)
C=P.CSC(=O)CCc1ccccc1>>CSC(=O)CCC1=C[C@H]2C=C[C@@H]1CP2,-8.0
C=P.CSC(=O)CCc1ccccc1>>CSC(=O)CC[C@@]12C=C[C@@H](C=C1)PC2,-5.6
C=P.CSC(=O)CCc1ccccc1>>C=POC(CCc1ccccc1)SC,-15.7
C=P.CSC(=O)CCc1ccccc1>>C=PSC.O=CCCc1ccccc1,-2.8
C=P.CSC(=O)COc1ccccc1>>CSC(=O)COC1=C[C@H]2C=C[C@@H]1CP2,-8.2
C=P.CSC(=O)COc1ccccc1>>C=PC1CC=CC=C1OCC(=O)SC,4.8
C=P.CSC(=O)CB(O)O>>CPO/C(C=[B-](O)O)=[S+]/C,-19.3
C=P.CSC(=O)CB(O)O>>C=C(OCPB(O)O)SC,6.1
C=P.CSC(=O)CB(O)O>>C/[S+]=C(\C=[B-](O)O)OCP,0.7
C=P.CSC(=O)CB(O)O>>CSC(=O)CB(O)OCP,-11.5
C=P.CSC(=O)CC1CC1>>CPO/C(=C\C1CC1)SC,-17.4
C=P.CSC(=O)CC1CC1>>CSPCC(=O)CC1CC1,-30.3
C=P.CSC(=O)CC1CC1>>C=POC(CC1CC1)SC,-16.7
C=P.CSC(=O)CC1CC1>>C=PC(O)(CC1CC1)SC,-2.9
C=P.CSC(=O)CC1CC1>>CSC(=O)C[C@H]1C[C@H]1CP,-24.6